Isomers by computed energy, eV (gas phase, no zero-point energy; best shapes found)

| isomer | energy |
|---|---|
| Cc1c[nH]c(N)c1F | 0.00 |
| CC1=CN=C(N)C1F | 0.23 ± 0.02 |
| CC1=CN=CC1(N)F | 0.53 ± 0.02 |
| CC1=C(F)C(N)N=C1 | 0.54 ± 0.02 |
| C/C(C=N)=C(\F)C=N | 1.05 ± 0.02 |
| Cc1cn(N)cc1F | 1.07 ± 0.02 |

| isomer | energy |
|---|---|
| C[C@@H]1NPCC(=S)[C@@]1(F)NP | 0.00 |
| CC1NPC/C(=C(/F)NP)S1 | 0.27 ± 0.03 |
| C/C=N/PCC(=S)C(F)NP | 0.76 ± 0.03 |
| C/C=N/PC/C(S)=C(/F)NP | 0.83 ± 0.03 |
| C=CS/C(CPN)=C(\F)NP | 1.08 ± 0.03 |
| CC(N)S/C(C=P)=C(\F)NP | 1.24 ± 0.03 |
| C[C@@H]1N[P-]CC([C@@H](F)NP)=[S+]1 | 1.87 ± 0.09 |